Calculated reactions, lowest barriers found (electronic energies, gas phase; closed-shell steps only; machine-learned potential)

CC(C/C=C/N)OCCO

| product | reaction energy (kcal/mol) | barrier (kcal/mol) | kind |
|---|---|---|---|
| CC(CCC=N)OCCO | -1 ± 1 | 71 ± 1 | [1,3] hydrogen shift |

C=C(C)[C@@H](C)[C@@H](C)C(=C)C

| product | reaction energy (kcal/mol) | barrier (kcal/mol) | kind |
|---|---|---|---|
| C/C=C(\C)CC/C(C)=C/C | -2 ± 1 | 44 ± 1 | [3,3] sigmatropic shift |
| C=C1CC[C@@H](C)[C@H](C)[C@@H]1C | -20 ± 1 | 50 ± 1 |  |

CC(C)=C(N)[C@@](C)([SiH3])[C@H](C)N

| product | reaction energy (kcal/mol) | barrier (kcal/mol) | kind |
|---|---|---|---|
| C/C(=C(\N)C(C)(C)[SiH3])C(C)N | 1 ± 1 | 42 ± 1 | [1,3] shift of a group |
| C[C@@H]1NC(C)(C)[C@@H](N)[C@@]1(C)[SiH3] | -14 ± 1 | 80 ± 2 |  |